Computed reactions, easiest found (gas phase, electronic energies; products apart; closed-shell steps only; machine-learned potential)

reaction, barrier, reaction energy (eV)
CC(=O)CCC(C)(C)O -> CC1(C)CCC(C)(O)O1 | 1.58 ± 0.02 | -0.22 ± 0.02
CC(=O)CCC(C)(C)O -> C=C(C)CCC(C)=O.O | 3.05 ± 0.02 | +0.75 ± 0.02
CC(=O)CCC(C)(C)O -> C=C(O)CCC(C)(C)O | 3.06 ± 0.02 | +0.58 ± 0.02
CC(=O)CCC(C)(C)O -> CC(=O)CC=C(C)C.O | 3.06 ± 0.02 | +0.72 ± 0.02
CC(=O)CCC(C)(C)O -> C=CC(C)(C)O.CC=O | 3.76 ± 0.02 | +1.41 ± 0.02
CC(=O)CCC(C)(C)O -> C.CC(=O)CCC(C)=O | 3.79 ± 0.02 | +0.32 ± 0.02
CC(=O)CCC(C)(C)O -> CCC(C)(C)OC(C)=O | 3.80 ± 0.02 | -0.37 ± 0.02
CC(=O)CCC(C)(C)O -> CC(C)=O.CCC(C)=O | 3.95 ± 0.02 | +0.50 ± 0.02
CC(N=O)C(C)(N)N -> C/C=N\O.CC(=N)N | 0.89 ± 0.02 | -0.27 ± 0.02
CC(N=O)C(C)(N)N -> C/C=N/O.CC(=N)N | 0.96 ± 0.02 | -0.28 ± 0.02
CC(N=O)C(C)(N)N -> C/C(=[NH+]\[O-])C(C)(N)N | 2.10 ± 0.02 | -0.35 ± 0.02
CC(N=O)C(C)(N)N -> C/C(=N/O)C(C)(N)N | 2.80 ± 0.02 | -0.66 ± 0.02
CC(N=O)C(C)(N)N -> C/C(=N\O)C(C)(N)N | 2.88 ± 0.02 | -0.77 ± 0.02
CC(N=O)C(C)(N)N -> C=C(N)C(C)N=O.N | 3.05 ± 0.02 | +0.66 ± 0.02
[BH2-](OC1C=C=C1)[N+]12CCP1C2 -> CP1CCN1BOC1C=C=C1 | 2.88 ± 0.09 | -1.98 ± 0.09
C=C(CC(C)N)C(C)(C)F -> C=C(C)C(C)(C)F.C=CN | 2.62 ± 0.03 | +0.88 ± 0.03
C=C(CC(C)N)C(C)(C)F -> C=C(/C=C/C)C(C)(C)F.N | 2.76 ± 0.03 | +0.57 ± 0.03
C=C(CC(C)N)C(C)(C)F -> C.C=C(F)C(=C)CC(C)N | 3.62 ± 0.09 | +0.91 ± 0.03
C=C(CC(C)N)C(C)(C)F -> C=C(C)C(C)(C)F.CC=N | 4.30 ± 0.03 | +0.75 ± 0.03